Calculated reactions, lowest barriers found (gas phase, electronic energies; products apart; machine-learned potential)

# C/N=N/C(SC)=C(/C)P
* CN/N=C(/SC)C(C)=P, activation energy 106 ± 3 kJ/mol; ΔE -5 ± 3 kJ/mol
* CSC1=NN(C)PC1C, activation energy 170 ± 3 kJ/mol; ΔE -123 ± 3 kJ/mol
* CN/N=C(\SC)C(C)=P, activation energy 183 ± 9 kJ/mol; ΔE -12 ± 3 kJ/mol
* C=NN/C(SC)=C(/C)P, activation energy 274 ± 3 kJ/mol; ΔE 10 ± 3 kJ/mol
* C.C=C(P)C(=S)/N=N/C, activation energy 300 ± 9 kJ/mol; ΔE 79 ± 3 kJ/mol